Calculated relative energies of isomers, kcal/mol (electronic energies, gas phase; best shapes found; from a machine-learned potential, ±0.6 kcal/mol)

| isomer | energy |
|---|---|
| COC(C)(C)C(=O)C=S | 0.0 |
| COC1(C)O/C1=C/SC | 20.8 |
| CO/C(C)=C1/OC1SC | 29.9 |

| isomer | energy |
|---|---|
| C[C@@H]1O[C@H](N)NC1=S | 0.0 |
| CC1ONCNC1=S | 44.4 |
| CC1ONCN=C1S | 53.0 |
| CC(C=S)ONC=N | 66.6 |
| C[C@@H]1ON2CN[C@]12S | 86.0 |
| CC1O[NH2+]CN=C1[S-] | 87.0 |

| isomer | energy |
|---|---|
| NC(CC=O)/N=C/F | 0.0 |
| C=COC(F)/N=C/N | 2.6 |
| N=CC[C@@H]1N[C@@H](F)O1 | 12.0 |
| N[C@@H]1C[C@H]2O[C@H](F)N12 | 21.7 |

| isomer | energy |
|---|---|
| FC1=CC[SH+][BH2-]1 | 0.0 |
| B/C(F)=C\CS | 11.4 |
| B[C@@H](F)[C@H]1CS1 | 16.8 |
| B[C@@]1(F)C[C@H]1S | 21.3 |

| isomer | energy |
|---|---|
| C[C@@H]1C[C@]2(CCS1)C[C@@H]2C | 0.0 |
| C[C@@H]1C[C@@]2(C[C@@H]2C)[C@@H](C)S1 | 1.9 |
| C=C(C)/C(=C\C)CC(C)S | 11.2 |
| C=C/C(=C/C(C)S)CCC | 12.6 |
| C=C[C@@]1(C[C@@H](C)S)C[C@@H]1C | 22.3 |

| isomer | energy |
|---|---|
| CO[C@@H](C)C[C@](C)(F)CN | 0.0 |
| COC(C)(C)C(C)(F)CN | 0.5 |
| COC(C)(CN)C(C)(C)F | 1.8 |

| isomer | energy |
|---|---|
| O=CC1(Br)CN=C1C(=O)S | 0.0 |
| C=N/C(C(=O)S)=C(/Br)C=O | 0.5 |
| O=CC1(Br)CN=C1C(O)=S | 1.8 |
| O=C1S[C@@H](O)[C@@]2(Br)CN=C12 | 3.8 |
| O[C@@H]1OC(=S)C2=NC[C@@]21Br | 17.5 |

| isomer | energy |
|---|---|
| C=C1CC(C)(C)SN1N | 0.0 |
| CC(C)=C/C(C)=[N+](\N)[S-] | 6.2 |
| C=C(C=C(C)C)N(N)S | 18.7 |
| C=C(C)/C=C(\C)N(N)S | 20.6 |

| isomer | energy |
|---|---|
| O=C1CCC(=O)NC1 | 0.0 |
| O=C1CC=C(O)CN1 | 8.4 |
| OC1=CCC(O)=NC1 | 16.5 |
| CNC(=O)CC=C=O | 21.8 |
| OC1=CC=C(O)NC1 | 29.5 |
| O=C1CCC2(O)CN12 | 32.2 |
| N=C/C(O)=C\CC=O | 40.4 |
| OC1=CCC(O)=[NH+][CH-]1 | 59.8 |

| isomer | energy |
|---|---|
| CO/C=C/C(N)(O)C=N | 0.0 |
| CO/C=C/C([NH3+])(O)[C-]=N | 58.5 |
| CO/C=[C-]/C([NH3+])(O)C=N | 64.6 |